Computed activation energies (electronic energies, gas phase; closed-shell steps only; machine-learned potential)

Reactant: C=CC(O)NCF
Product: C=CC(O)N=C.F
Barrier: 42 ± 1 kcal/mol

Reactant: C=CC(O)NCF
Product: C=CC=O.NCF
Barrier: 46 ± 1 kcal/mol

Reactant: C=CC(O)NCF
Product: C=C/C=N\CF.O
Barrier: 56 ± 1 kcal/mol

Reactant: C=CC(O)NCF
Product: C=C/C=N/CF.O
Barrier: 56 ± 1 kcal/mol

Reactant: C=CC(O)NCF
Product: C/C=C/O.N=CF
Barrier: 58 ± 1 kcal/mol

Reactant: C=CC(O)NCF
Product: C=C=CNCF.O
Barrier: 70 ± 1 kcal/mol

Reactant: C=C=CC1(N)OCCN1N
Product: C=C/C=C(/N)N(N)CC=O
Barrier: 42 ± 1 kcal/mol

Reactant: C=C=CC1(N)OCCN1N
Product: C=C=CC(=N)N(N)CCO
Barrier: 49 ± 1 kcal/mol

Reactant: C=C=CC1(N)OCCN1N
Product: C=C=[C-]C1([NH3+])OCCN1N
Barrier: 63 ± 1 kcal/mol

Reactant: C=C=CC1(N)OCCN1N
Product: C#C[CH-]C1([NH3+])OCCN1N
Barrier: 64 ± 1 kcal/mol

Reactant: C=C=CC1(N)OCCN1N
Product: C=C=CC1(N)N=CCO1.N
Barrier: 67 ± 1 kcal/mol

Reactant: C=C=CC1(N)OCCN1N
Product: C=C[C@@H]1NN2CCO[C@]12N
Barrier: 99 ± 1 kcal/mol

Reactant: COCOC[C@@]1(S)C[C@@H]1C
Product: COCOCC(=S)C(C)C
Barrier: 59 ± 1 kcal/mol

Reactant: COCOC[C@@]1(S)C[C@@H]1C
Product: CCCC(=S)COCOC
Barrier: 59 ± 1 kcal/mol

Reactant: COCOC[C@@]1(S)C[C@@H]1C
Product: C=C(COCOC)C(C)S
Barrier: 70 ± 2 kcal/mol

Reactant: COCOC[C@@]1(S)C[C@@H]1C
Product: COC.C[C@H]1C[C@]1(S)C=O
Barrier: 77 ± 1 kcal/mol

Reactant: COCOC[C@@]1(S)C[C@@H]1C
Product: COCO/C=C1\CC1C.S
Barrier: 86 ± 1 kcal/mol

Reactant: COCOC[C@@]1(S)C[C@@H]1C
Product: CC1CC1=S.COCOC
Barrier: 96 ± 1 kcal/mol

Reactant: C=CCCC(C)ON=O
Product: C=CCCC(C)=O.N=O
Barrier: 40 ± 1 kcal/mol

Reactant: C=CCCC(C)ON=O
Product: C=CC/C=C/C.O=NO
Barrier: 54 ± 1 kcal/mol

Reactant: C=CCCC(C)ON=O
Product: C=CCCC=C.O=NO
Barrier: 56 ± 1 kcal/mol

Reactant: C=CCCC(C)ON=O
Product: C=C(CCC(C)O)N=O
Barrier: 57 ± 1 kcal/mol

Reactant: C=CCCC(C)ON=O
Product: C=CC/C=C\C.O=NO
Barrier: 59 ± 1 kcal/mol

Reactant: C=CCCC(C)ON=O
Product: C=CCCN=O.CC=O
Barrier: 64 ± 1 kcal/mol

Reactant: C=CO[Si](C)(F)C(C)C
Product: CC(C)[Si](C)(F)CC=O
Barrier: 42 ± 1 kcal/mol

Reactant: C=CO[Si](C)(F)C(C)C
Product: C=C=O.CC(C)[SiH](C)F
Barrier: 73 ± 1 kcal/mol

Reactant: C=CO[Si](C)(F)C(C)C
Product: C#C.CC(C)[Si](C)(O)F
Barrier: 85 ± 1 kcal/mol

Reactant: C=CO[Si](C)(F)C(C)C
Product: C[C@@H]1C[C@@H](C)[Si@](C)(F)O1
Barrier: 95 ± 1 kcal/mol

Reactant: C=C=C1O[C@@H](C)[C@@]1(CC)OO
Product: C=C(O)[C@]12O[C@@H](C)[C@@]1(CC)O2
Barrier: 50 ± 2 kcal/mol

Reactant: C=C=C1O[C@@H](C)[C@@]1(CC)OO
Product: CC#COC(C)/C(=C/C)OO
Barrier: 60 ± 1 kcal/mol

Reactant: N=C1NCC(=C=CCl)O1
Product: C#Cc1c[nH]c(=N)o1.Cl
Barrier: 46 ± 1 kcal/mol

Reactant: N=C1NCC(=C=CCl)O1
Product: NC1=NCC(=C=CCl)O1
Barrier: 54 ± 1 kcal/mol

Reactant: N=C1NCC(=C=CCl)O1
Product: N#CNCC(O)=C=CCl
Barrier: 63 ± 1 kcal/mol

Reactant: N=C1NCC(=C=CCl)O1
Product: N=C=NCC(O)=C=CCl
Barrier: 64 ± 1 kcal/mol

Reactant: N=C1NCC(=C=CCl)O1
Product: N=C=NCC(=O)/C=C/Cl
Barrier: 65 ± 1 kcal/mol

Reactant: N=C1NCC(=C=CCl)O1
Product: C=c1oc(=N)[nH]/c1=C/Cl
Barrier: 81 ± 2 kcal/mol

Reactant: CC[C@@]1(N=S)BP2C[C@H]2N1
Product: CCC12N=[S+][BH-]1P1CC1N2
Barrier: 4 ± 2 kcal/mol

Reactant: CC(CCC(=O)O)C(=O)OO
Product: CC1=C(OO)OC(O)(O)CC1
Barrier: 54 ± 1 kcal/mol

Reactant: CC(CCC(=O)O)C(=O)OO
Product: CC(CC=C=O)C(=O)OO.O
Barrier: 78 ± 1 kcal/mol

Reactant: CC(CCC(=O)O)C(=O)OO
Product: CCC(C)C(=O)OO.O=C=O
Barrier: 78 ± 1 kcal/mol

Reactant: CC(CCC(=O)O)C(=O)OO
Product: C/C(CCC(=O)O)=C(/O)OO
Barrier: 80 ± 1 kcal/mol

Reactant: CC1COC=C(N)O1
Product: C[C@@H]1CO[C@@H]1C(N)=O
Barrier: 52 ± 2 kcal/mol

Reactant: CC1COC=C(N)O1
Product: CC1COCC(=N)O1
Barrier: 61 ± 1 kcal/mol

Reactant: CC1COC=C(N)O1
Product: C=CCO/C=C(/N)O
Barrier: 69 ± 1 kcal/mol

Reactant: CC1=[S+]C[SiH2][BH-]1N=C=N
Product: CC1=[S+]C[SiH2]/[B-]1=N/C=N
Barrier: 60 ± 1 kcal/mol

Reactant: C=C(PCl)C(C)(C)/C=C/NO
Product: C=C(PCl)C(C)(C)C/C=[NH+]\[O-]
Barrier: 32 ± 1 kcal/mol

Reactant: C=C(PCl)C(C)(C)/C=C/NO
Product: CC1(C)[C@@H](/C=N/O)[C@]1(C)PCl
Barrier: 47 ± 1 kcal/mol

Reactant: C=C(PCl)C(C)(C)/C=C/NO
Product: C/C(=P/Cl)C(C)(C)/C=C/NO
Barrier: 49 ± 1 kcal/mol

Reactant: C=C(PCl)C(C)(C)/C=C/NO
Product: C=C(PCl)C(C)(C)C=C=N.O
Barrier: 74 ± 1 kcal/mol